Isomers, calculated energies in kcal/mol (gas phase, electronic energies; best shapes found)

isomer,energy
CC1=C(N)CPC(=O)N1,0.0
CC1=C(N)CPC(O)=N1,9.4 ± 0.6
C/C(N=C=O)=C(\N)CP,10.7 ± 0.7
CC1=C(N)CP=C(O)N1,12.4 ± 0.6
C/C(N)=C(\N)CP=C=O,21.6 ± 0.6
C/C(=N/C=O)C1(N)CP1,27.2 ± 0.6
CPC(=O)NC(C)=C=N,28.5 ± 0.6
C[C@@]12N[C@]1(O)PCC2=N,28.8 ± 0.7
C=C=C(N)CPC(=N)O,42.8 ± 0.6
CC1=C([NH3+])C=[PH]=C([O-])N1,57.2 ± 0.6

isomer,energy
C=C(CC/C=C/C)OP,0.0
C=C(CC/C=C\C)OP,1.1 ± 0.6
C[C@@H]1PO[C@]2(C)CC[C@@H]12,1.3 ± 0.6
C=C[C@@H]1CC[C@@]1(C)OP,4.1 ± 0.6

isomer,energy
C=CC1=C(C)NCC1=N,0.0
CC=C=C(C)NCC#N,23.5 ± 0.6
CC1=NCC2=C1C(C)N2,34.1 ± 0.6
CC1=C2C(=NC2C)CN1,37.0 ± 0.6
C/C=N/C1=C=C(C)NC1,48.8 ± 0.6
CC1=NC2=C1C(C)NC2,68.0 ± 0.6

isomer,energy
O=C(Cl)C1(F)C=CCC1,0.0
F[C@]12C=CCC[C@@]1(Cl)O2,20.4 ± 0.6
FC1=C[C@@H]2CC[C@@]1(Cl)O2,22.7 ± 0.6
F[C@@]12C=CO[C@]1(Cl)CC2,22.9 ± 0.7
FC1=C(Cl)CC[C@@H]2O[C@H]12,26.9 ± 0.6
C=CC1CC(F)=C(Cl)O1,34.4 ± 0.6

isomer,energy
C/C=C1/CSC1=S,0.0
S=C=C1CCSC1,2.6 ± 0.5
C=CC1(C=S)CS1,14.7 ± 0.5
S=C1CC=C1CS,17.0 ± 0.5
C=CC(=C=S)CS,17.1 ± 0.5
C=CC(C#[S+])C[S-],61.9 ± 2.1

isomer,energy
FC(Cc1ccco1)c1cccs1,0.0
FC1=C2SC=C[C@@H]2[C@H]2C=CO[C@@H]2C1,20.8 ± 0.9
C=C1OC=C[C@@H]1[C@@H]1C=CS/C1=C/F,38.7 ± 0.9
FC(C=C=CC=S)Cc1ccco1,47.5 ± 0.9